Lowest calculated barriers found (gas phase, electronic energies; reactants and products apart; closed-shell steps only)

{"reactant": "CC1SCCC(CBr)=C1N", "reactions_kcal_mol": [{"product": "C/C=C(N)/C(=C/Br)CCS", "barrier": 68.0, "reaction_energy": 20.1, "error": 2.2}]}

{"reactant": "C#CC(=C=O)N1OO1.S=C1BC1", "reactions_kcal_mol": [{"product": "C#CC1=NOO[S+](C2=[BH-]C2)C1=O", "barrier": 6.0, "reaction_energy": -52.0, "error": 0.8}]}

{"reactant": "CC(=N)C(C)=C=C(S)CCl", "reactions_kcal_mol": [{"product": "CC(=N)/C(C)=C\\C(=S)CCl", "barrier": 48.4, "reaction_energy": -9.2, "error": 0.7, "type": "[1,3] hydrogen shift"}, {"product": "CC#CC(S)CCl.CC#N", "barrier": 49.1, "reaction_energy": 11.1, "error": 0.7}, {"product": "CC#CC(=S)CCl.CC=N", "barrier": 69.7, "reaction_energy": 28.4, "error": 0.7}, {"product": "C=C(N)C(C)=C=C(S)CCl", "barrier": 70.1, "reaction_energy": 4.0, "error": 0.7, "type": "[1,3] hydrogen shift"}, {"product": "CC#N.CC=C=C(S)CCl", "barrier": 97.2, "reaction_energy": 10.3, "error": 0.7}, {"product": "CC1=CC(S)(CCl)N=C1C", "barrier": 104.4, "reaction_energy": -29.3, "error": 0.7}]}

{"reactant": "COC([O-])(COC(F)(F)F)C[Si](C)(C)C", "reactions_kcal_mol": [{"product": "COC(O)([CH-][Si](C)(C)C)COC(F)(F)F", "barrier": 47.6, "reaction_energy": 24.4, "error": 1.1, "type": "[1,3] hydrogen shift"}, {"product": "COC(O)([CH-]OC(F)(F)F)C[Si](C)(C)C", "barrier": 47.9, "reaction_energy": 31.9, "error": 1.1, "type": "[1,3] hydrogen shift"}]}